Lowest calculated barriers found (electronic energies, gas phase; reactants and products apart; closed-shell steps only; from a machine-learned potential)

reaction, barrier, reaction energy (eV)
CC(=N)OC=C=C(F)Cl>>CC#N.O=C/C=C(/F)Cl  1.28 ± 0.03  -0.88 ± 0.03
CC(=N)OC=C=C(F)Cl>>C#CC(F)(Cl)NC(C)=O  1.77 ± 0.03  -0.70 ± 0.03
CC(=N)OC=C=C(F)Cl>>C=C=N.O=C/C=C(\F)Cl  2.29 ± 0.03  0.34 ± 0.03
N=C=C1CCC(=N)C1>>N=C1CCC2(C=N2)C1  2.85 ± 0.03  0.64 ± 0.02
N=C=C1CCC(=N)C1>>N=C=C1C=C(N)CC1  3.04 ± 0.02  -0.08 ± 0.02
N=C=C1CCC(=N)C1>>[NH+]#CC1CC=C([NH-])C1  3.10 ± 0.02  2.00 ± 0.09
N=C=C1CCC(=N)C1>>N=C[C@@]12CC(=N)[C@@H]1C2  3.62 ± 0.09  0.78 ± 0.02
N=C=C1CCC(=N)C1>>CC(=C=N)CCC#N  4.02 ± 0.03  -0.16 ± 0.02
N=C=C1CCC(=N)C1>>CCC(=C=N)CC#N  4.13 ± 0.03  -0.09 ± 0.02
C1=C(N2OO2)C1.OC1=CSCC1>>O=C1CCS[C@@H]1[C@H]1C[C@@H]1N1OO1  0.41 ± 0.04  -3.07 ± 0.04
C1=C(N2OO2)C1.OC1=CSCC1>>O=C1CCSC1C1(N2OO2)CC1  0.41 ± 0.04  -3.03 ± 0.04
C=C[C@@H]1CN(C#N)[C@@H]1C>>C=CC(C=C)CN=C=N  1.97 ± 0.03  0.07 ± 0.03
CCCN=N.C[Si]1(F)C=N1>>C#[N+][Si](C)(F)N[N-]CCC  0.00 ± 0.03  -0.71 ± 0.09
C=C(C)NCl.NOCPN>>CC(C)(NCl)NPCON  1.91 ± 0.03  -0.87 ± 0.03
CC[SiH2]C=S.SCC1BO1>>CC[SiH2][C@@H]1SBO[C@H]1CS  0.30 ± 0.03  -3.57 ± 0.03
CC[SiH2]C=S.SCC1BO1>>BO[C@@H](CS)[Si@@H](C=S)CC  0.40 ± 0.03  -1.48 ± 0.03
CC[SiH2]C=S.SCC1BO1>>CC[SiH2][C@@H](S)SC[C@@H]1BO1  0.74 ± 0.03  -1.12 ± 0.03
CC[SiH2]C=S.SCC1BO1>>CC[SiH2]CSSCC1BO1  1.54 ± 0.03  -1.35 ± 0.03
CC[SiH2]C=S.SCC1BO1>>CC[SiH2][C@@H](S)[C@@]1(CS)BO1  2.27 ± 0.03  -1.24 ± 0.03
C[C@@H]1N2CC[C@@]1(C)NC2>>C=C1NCN(CC)C1C  3.95 ± 0.03  0.35 ± 0.03
C[C@@H]1N2CC[C@@]1(C)NC2>>C=C1CCN(CC)CN1  4.18 ± 0.03  0.35 ± 0.03
C[C@@H]1N2CC[C@@]1(C)NC2>>CCN1CCC(C)=NC1  4.27 ± 0.03  0.02 ± 0.03
C[C@@H]1N2CC[C@@]1(C)NC2>>C=N[C@]1(C)CCN[C@H]1C  4.53 ± 0.03  0.29 ± 0.03
C[C@@H]1N2CC[C@@]1(C)NC2>>C.CC1C2=NCN1CC2  5.41 ± 0.03  3.17 ± 0.03